Computed reactant, transition state and product (gas phase, no zero-point energy; from a machine-learned potential, ±1.4 kcal/mol)

CPC(ON/C=N\O)[SiH2]O → CPC(=O)[SiH2]O.N=CNO

Start (Å)
C -1.43 -1.04 1.85
P -1.65 0.40 0.73
C -0.23 0.17 -0.43
O 1.00 -0.32 0.16
N 1.61 0.60 1.06
C 1.93 1.84 0.49
N 2.42 2.08 -0.67
O 2.62 1.00 -1.51
Si -0.68 -1.01 -1.84
O -1.65 -2.24 -1.33
H -0.40 -1.17 2.18
H -1.73 -1.94 1.32
H -2.07 -0.91 2.72
H -1.09 1.40 1.55
H -0.04 1.14 -0.90
H 0.99 0.71 1.86
H 1.82 2.69 1.14
H 2.33 0.19 -1.05
H -1.38 -0.20 -2.85
H 0.56 -1.61 -2.35
H -2.59 -2.11 -1.40

Saddle point (Å), 23.1 kcal/mol above the start
C -1.68 -0.94 1.92
P -1.65 0.43 0.69
C -0.15 -0.13 -0.30
O 0.76 -0.87 0.26
N 2.42 0.77 1.10
C 1.79 1.74 0.52
N 1.74 1.77 -0.86
O 2.47 0.77 -1.39
Si -0.66 -0.87 -2.01
O -1.79 -2.03 -1.77
H -0.68 -1.17 2.28
H -2.09 -1.83 1.44
H -2.33 -0.67 2.74
H -0.97 1.39 1.49
H 0.29 0.81 -0.84
H 2.33 0.79 2.10
H 1.19 2.51 0.99
H 2.76 0.22 -0.62
H -1.21 0.24 -2.81
H 0.51 -1.51 -2.60
H -2.69 -1.75 -1.62

Product (Å), -32.2 kcal/mol from the start
C -0.98 -0.89 2.36
P -1.72 -0.53 0.73
C -0.52 -1.43 -0.38
O 0.13 -2.37 0.05
N 1.86 1.22 1.50
C 1.42 2.06 0.65
N 1.41 1.73 -0.68
O 1.67 0.37 -0.91
Si -0.47 -0.94 -2.24
O -1.71 -1.69 -3.01
H 0.09 -0.71 2.36
H -1.16 -1.94 2.59
H -1.46 -0.28 3.12
H -1.18 0.75 0.47
H 0.59 2.00 -1.20
H 1.88 1.61 2.44
H 1.08 3.08 0.84
H 1.90 0.05 -0.02
H -0.64 0.53 -2.33
H 0.75 -1.43 -2.88
H -2.60 -1.51 -2.72

Bond lengths, start to saddle to product (Å; atoms in order): C3-H15 1.10, 1.17, 3.69; O4-N5 1.42, 2.48, 4.24; N7-H15 2.65, 1.74, 1.01